[R]CN=C with ethanol (addition): computed barriers against R (gas phase, no zero-point energy; relative to separate molecules; lowest routes found; ±2 kJ/mol)

R = aminomethyl: C=NCCN.CCO → CCOCNCCN

| R | barrier (kJ/mol) | reaction energy (kJ/mol) |
|---|---|---|
| 2-oxopropyl | 167 | -61 |
| fluoromethyl | 170 | -64 |
| silyl | 178 | -57 |
| 2-hydroxyethyl | 137 | -59 |
| mercapto | 176 | -68 |
| methoxymethyl | 181 | -59 |
| 4-pyridyl | 182 | -71 |
| aminomethyl | 188 | -51 |
| methylsulfonyl | 184 | -63 |
| methyl | 165 | -66 |
| H | 170 | -65 |